Calculated barriers (gas phase, electronic energies; closed-shell steps only; ±0.6 kcal/mol)

CC/[N:1]=C(\SC)[CH2:2]C → CC[NH:1]/C(SC)=[CH:2]\C ([1,3] hydrogen shift): broken C2–H3; formed N1–H3; barrier 67 kcal/mol

CC/C(=N/[CH2:1]C)[S:2][CH3:3] → CCC(/N=[CH:1]/C)=[S:2].[CH4:3] (loss of methane): broken C1–H4, S2–C3; formed C3–H4; barrier 67 kcal/mol

CC/C(=N/[CH2:1]C)[S:2][CH3:3] → CCC(/N=[CH:1]\C)=[S:2].[CH4:3] (loss of methane): broken C1–H4, S2–C3; formed C3–H4; barrier 69 kcal/mol

CC/C(SC)=[N:3]/[CH2:2][CH3:1] → CCC(SC)=[NH:3].[CH2:1]=[CH2:2] (loss of ethylene): broken C1–H4, C2–N3; formed N3–H4; barrier 71 kcal/mol

CC/N=[C:1](/CC)[S:2][CH3:3] → CC/N=[CH:1]/CC.[S:2]=[CH2:3] (fragmentation): broken C1–S2, C3–H4; formed C1–H4; barrier 73 kcal/mol

CC1=C=[N:1][NH:2]C=C1F → C/C(C#[N:1])=C(\F)C=[NH:2] (ring opening): broken N1–N2; barrier 4 kcal/mol

CC1=C=[N:1][NH:2]C=C1F → Cc1[c-][nH+:1][n:2]cc1F ([1,2] hydrogen shift): broken N2–H3; formed N1–H3; barrier 50 kcal/mol